Computed reactions and barriers (gas phase, electronic energies; products apart, ions in contact)

CC(C)(S)/C(=C(\F)[CH2:1]C)[CH2:2][Br:3] → CC(C)(S)C(/C(F)=[CH:1]\C)=[CH2:2].[BrH:3] (loss of hydrogen bromide): broken C1–H4, C2–Br3; formed Br3–H4; energy change 0.86 ± 0.03 eV, activation energy 1.77 ± 0.03 eV

CC/C(F)=C(\CBr)[C:1](C)([CH3:2])[SH:3] → CC/C(F)=C(\CBr)[C:1](C)=[CH2:2].[SH2:3] (loss of hydrogen sulfide): broken C1–S3, C2–H4; formed S3–H4; energy change 0.80 ± 0.03 eV, activation energy 2.56 ± 0.09 eV

CC/[C:1](F)=[C:2](\CBr)C(C)(C)[SH:3] → CC[C@@H:1](F)[C@:2]1(CBr)C(C)(C)[S:3]1 (rearrangement): broken S3–H4; formed C1–H4, C2–S3; energy change -0.28 ± 0.03 eV, activation energy 2.64 ± 0.03 eV

C[CH2:1]/C(F)=C(\CBr)[C:2](C)(C)[SH:3] → C/[CH:1]=C(/F)C(CBr)=[C:2](C)C.[SH2:3] (loss of hydrogen sulfide): broken C1–H4, C2–S3; formed S3–H4; energy change 0.68 ± 0.03 eV, activation energy 2.85 ± 0.09 eV

CC(C)(S)/C(CBr)=[C:2](/[CH2:1]C)[F:3] → CC(C)(S)C(CBr)=[C:2]=[CH:1]C.[FH:3] (loss of hydrogen fluoride): broken C1–H4, C2–F3; formed F3–H4; energy change 0.96 ± 0.03 eV, activation energy 3.24 ± 0.03 eV

CC/C(F)=[C:1](\CBr)[C:2](C)(C)[SH:3] → CC/C(F)=[CH:1]\CBr.C[C:2](C)=[S:3] (fragmentation): broken C1–C2, S3–H4; formed C1–H4; energy change 0.75 ± 0.03 eV, activation energy 3.32 ± 0.03 eV

C1O[C@H]1O[C@@H:6]1[C@@:3]([N:2]=[NH:1])([OH:4])C[CH2:5]1 → C1OC1O[CH:6]=[C:3]1C[CH2:5]1.[N:1]#[N:2].[OH2:4] (fragmentation): broken N1–H7, N2–C3, C3–O4, C5–C6; formed C3–C5, O4–H7; energy change -0.81 ± 0.03 eV, activation energy 2.13 ± 0.04 eV

N=N[C@]1(O)CC[C@@H]1O[C@H:1]1[CH2:2][O:3]1 → N=N[C@]1(O)CC[C@@H]1O[CH2:1][CH:2]=[O:3] (rearrangement): broken C1–O3, C2–H4; formed C1–H4; energy change -0.70 ± 0.03 eV, activation energy 2.79 ± 0.03 eV

O[C@:3]1([N:2]=[NH:1])[C@@H](O[C@H]2CO2)[CH2:5][CH2:4]1 → O[C@:3]1([CH3:4])[C@@H](O[C@H]2CO2)[CH2:5]1.[N:1]#[N:2] (loss of nitrogen): broken N1–H6, N2–C3, C4–C5; formed C3–C5, C4–H6; energy change -1.77 ± 0.03 eV, activation energy 3.66 ± 0.09 eV

N=N[C@:1]1([OH:2])CC[C@@H:3]1O[C@H]1CO1 → N=N[C:1](CC[CH2:3]OC1CO1)=[O:2] (rearrangement): broken C1–C3, O2–H4; formed C3–H4; energy change -0.40 ± 0.03 eV, activation energy 3.70 ± 0.03 eV

N#Cc1cc[c:2]([CH:1]([O-])[NH2:3])cc1 → N#C[C-]1C=C[C:2]([CH:1]=O)([NH2:3])C=C1 ([1,2] shift of a group): broken C1–N3; formed C2–N3; energy change 0.43 ± 0.03 eV, activation energy 0.99 ± 0.04 eV

N#Cc1ccc([CH:1]([O-])[NH2:3])[cH:2]c1 → N#Cc1ccc([CH:1]=O)[c-:2]c1.[NH3:3] (loss of ammonia): broken C1–N3, C2–H4; formed H4–N3; energy change 0.78 ± 0.03 eV, activation energy 1.76 ± 0.03 eV